Computed reactions and their energies (electronic energies, gas phase; products apart; from a machine-learned potential)

CC(N)[SiH2]C(=S)C(=O)C=O
1. C[C@@H]1N[C@@](O)(C=O)C(=S)[SiH2]1; ΔE = -34 ± 3 kJ/mol
2. C[C@@H]1NS[C@@H](C(=O)C=O)[SiH2]1; ΔE = -47 ± 3 kJ/mol
3. C[C@@H](N)[Si@H]1OCC(=O)C1=S; ΔE = -153 ± 3 kJ/mol
4. C[C@@H](N)[Si@H]1S/C1=C(/O)C=O; ΔE = -81 ± 3 kJ/mol
5. C[C@@H](N)[Si@@H]1S/C1=C(/O)C=O; ΔE = -82 ± 3 kJ/mol

C/C=N/[C@@H]1CC[C@H]1O
1. CC/N=C/CCC=O; ΔE = -42 ± 2 kJ/mol
2. C/C=N/CCCC=O; ΔE = -47 ± 2 kJ/mol
3. C/C=N/C(C=O)CC; ΔE = -47 ± 2 kJ/mol
4. C/C=N/C1C=CC1.O; ΔE = 85 ± 2 kJ/mol  (loss of water)

CCC(S)(CS)P(N)O
1. CCC(S)(CS)P=N.O; ΔE = 173 ± 3 kJ/mol  (loss of water)
2. CCC(S)CS.NP=O; ΔE = 23 ± 3 kJ/mol
3. CC/C(=C\S)P(N)O.S; ΔE = 73 ± 3 kJ/mol  (loss of hydrogen sulfide)
4. CCC(=S)P(N)O.CS; ΔE = 74 ± 3 kJ/mol  (loss of methanethiol)
5. CC(CS)(CS)P(N)O; ΔE = 4 ± 3 kJ/mol
6. CCC(S)(S)CP(N)O; ΔE = 4 ± 3 kJ/mol
7. C=S.CCC(S)P(N)O; ΔE = 121 ± 3 kJ/mol

CC1=CN(N)C(CN=O)O1
1. Cc1c[n+](N)c(CN[O-])o1; ΔE = 103 ± 9 kJ/mol  ([1,3] hydrogen shift)
2. C[C@@]12CN(N)[C@@H](C=NO1)O2; ΔE = -110 ± 3 kJ/mol
3. CC(=O)/C=N\C(N)CN=O; ΔE = -85 ± 3 kJ/mol
4. C[C@@H]1O[C@H]2C=NO[C@@H]1N2N; ΔE = -90 ± 3 kJ/mol
5. CC1=CN(N)C(/C=N/O)O1; ΔE = -54 ± 3 kJ/mol  ([1,3] hydrogen shift)
6. CC1=C[N-][NH2+]C(CN=O)O1; ΔE = 115 ± 3 kJ/mol  ([1,2] shift of a group)

O=C1NC1C=S
1. O=c1ccs[nH]1; ΔE = -174 ± 2 kJ/mol  ([1,3] shift of a group)
2. O=C=NCC=S; ΔE = -121 ± 2 kJ/mol
3. O=C1N/C1=C/S; ΔE = 49 ± 2 kJ/mol  ([1,3] hydrogen shift)

O=C=C=C1OCNC1=S
1. O=C=C=C1OCN=C1S; ΔE = 8 ± 3 kJ/mol  ([1,3] hydrogen shift)
2. C=NC(=S)C(O)=C=C=O; ΔE = 65 ± 3 kJ/mol
3. COC(=C=C=O)C1=NS1; ΔE = 199 ± 3 kJ/mol